Isomers, calculated energies in kcal/mol (electronic energies, gas phase; best shapes found; machine-learned potential, ±0.5 kcal/mol)

isomer,energy
C=C/C=C(\C)C(N)O,0.0
C=C(/C=C\C)C(N)O,4.1
C[C@H]1C=C([C@H](N)O)C1,10.9

isomer,energy
COC(C)(S)C#N,0.0
COC1(C)SC1=N,14.7
COC1(C)N=C1S,28.8